Computed reactions, easiest found (electronic energies, gas phase; products apart)

From O=CC1=CCN(O)C1=O

| product | reaction energy (kJ/mol) | barrier (kJ/mol) |
|---|---|---|
| O=CC1=C([O-])[N+](O)=CC1 | 40 ± 3 | 157 ± 3 |
| O=CC1=CC[NH+]([O-])C1=O | 137 ± 3 | 245 ± 3 |
| O.O=CC1=CC=NC1=O | -48 ± 3 | 273 ± 3 |
| O=CC1=C([O-])[N+](=O)CC1 | 108 ± 9 | 302 ± 3 |
| O=Cc1ccn(O)c1O | -6 ± 3 | 412 ± 3 |